Loss of water, calculated (gas phase, no zero-point energy; products apart; closed-shell steps only; ±0.6 kcal/mol)

(barrier, reaction energy; kcal/mol)
CN(O)C(Cl)Br | C=NC(Cl)Br.O | 65.0 | -16.8
C[C@H](CO)[C@](C)(N)ON | C=C(C)C(C)(N)ON.O | 80.9 | 17.9
CCC[C@](C)(O)[C@@H](C)Br | CC/C=C(\C)C(C)Br.O | 69.5 | 14.3
CC1=C([C@H](C)Cl)C[C@H]1O | CC1=C(C(C)Cl)C=C1.O | 84.1 | 47.7
CC1(O)C=NCN[SiH2]1 | C=C1C=NCN[SiH2]1.O | 63.5 | 6.7
CBC#CCCO | C=CC#CBC.O | 64.0 | 11.3